Addition: 10 computed examples (gas phase, no zero-point energy; relative to separate molecules; closed-shell steps only)

(barrier, reaction energy; kcal/mol)
CCC(=O)OC(C)=O.S → CCC(O)(S)OC(C)=O: 38.9 ± 0.6, -6.0 ± 0.6
NC(=O)CF.c1cc[nH]c1 → NC(O)(CF)n1cccc1: 46.4 ± 0.7, 3.0 ± 0.7
BO.C[Si](C)(C)CF → C[Si](C)(CF)C[BH2-][OH2+]: 49.4 ± 0.6, 20.1 ± 0.6
C=CO.CC(=O)OC(=O)CCl → CC(=O)O/C(=C/Cl)OCCO: 51.7 ± 0.8, 7.2 ± 0.8
C=CC(=C)C.FCCF → C=CC(C)(C)C(F)CF: 56.6 ± 2.1, -22.0 ± 0.6
C=C/C=C/OC.OCCCF → C/C=C\[C@H](OC)[C@H](F)CCO: 59.0 ± 2.2, -19.6 ± 0.8
C=[N+]=[N-].FCC(F)F → C=NNC(F)C(F)F: 59.6 ± 0.6, -21.9 ± 0.6
C=C/C=C/OC.CSCC(=O)OC(C)=O → COC/C=C\CCSCC(=O)OC(C)=O: 63.1 ± 1.1, -13.7 ± 1.1
CCCC(=O)OC(C)=O.P → CCCC(=O)OC(C)OP: 66.1 ± 0.7, -12.8 ± 0.7
CC(=O)OCF.Oc1ccccc1 → CC(=O)OC(F)C1(O)C=CCC=C1: 68.1 ± 0.9, 10.6 ± 0.9